Isomers by computed energy, kcal/mol (electronic energies, gas phase; best shapes found; ±0.6 kcal/mol)

| isomer | energy |
|---|---|
| O=C/C=C\c1ccc(C(F)(F)F)cc1 | 0.0 |
| O=C1C=CC2=CCC(C(F)(F)F)=CC12 | 5.1 |
| FC(F)(F)C1=CC2OC=CC=C2C=C1 | 19.0 |
| O=C=C/C=C1/C=CC(C(F)(F)F)=CC1 | 23.2 |
| FC(F)(F)C1=C[C@@H]2[C@H]3C=CO[C@]32C=C1 | 31.3 |

---

| isomer | energy |
|---|---|
| COCC1CCCCN1 | 0.0 |
| CCCC/N=C/COC | 17.2 |
| C=NC(CCC)COC | 17.6 |
| COCC1[CH-]CCC[NH2+]1 | 67.7 |
| CO[CH-]C1CCCC[NH2+]1 | 67.8 |
| COCC1CC[CH-]C[NH2+]1 | 69.7 |